Computed activation energies (gas phase, electronic energies; relative to the pair in contact; ±0.9 kcal/mol)

C=[N+]([O-])[O-].S=C=NCc1ccco1

| product | barrier (kcal/mol) |
|---|---|
| C=[N+]([O-])O/C([S-])=N\Cc1ccco1 | 11.5 |
| C=[N+]([O-])OCc1ccco1.N#C[S-] | 24.2 |
| N#C[S-].O=[N+]([O-])CCc1ccco1 | 39.6 |
| C=N[O-].O=S=C=NCc1ccco1 | 56.9 |